Calculated reaction energies (gas phase, electronic energies; relative to separate molecules; products in contact; machine-learned potential, ±0.7 kcal/mol)

From C=CC/C=C\N(C)C.Cl

| product | reaction energy (kcal/mol) |
|---|---|
| C=CCCC(Cl)N(C)C | -21.5 |
| CC(Cl)C/C=C\N(C)C | -21.9 |
| CN(C)/C=C\CCCCl | -19.1 |

From CN(C)/C=C/C(N)=O.Cl

| product | reaction energy (kcal/mol) |
|---|---|
| CN(C)C(Cl)CC(N)=O | -15.1 |
| CN(C)C(Cl)CC(=N)O | -2.4 |

From CN(C)/C=C/C(C)(C)C.Cl

| product | reaction energy (kcal/mol) |
|---|---|
| CN(C)C(Cl)CC(C)(C)C | -18.8 |
| CN(C)CC(Cl)C(C)(C)C | -12.5 |

From CN(C)/C=C/C1CO1.Cl

| product | reaction energy (kcal/mol) |
|---|---|
| CN(C)[C@H](Cl)C[C@@H]1CO1 | -19.1 |
| CN(C)/C=C/C(O)CCl | -31.0 |
| CN(C)C[C@H](Cl)[C@H]1CO1 | -11.5 |
| CN(C)C[C@H](Cl)[C@@H]1CO1 | -10.3 |

From CN(C)/C=C/CC(=O)O.Cl

| product | reaction energy (kcal/mol) |
|---|---|
| CN(C)C(Cl)CCC(=O)O | -21.4 |
| CN(C)/C=C/CC(O)(O)Cl | 2.2 |
| CN(C)CC(Cl)CC(=O)O | -12.4 |
| CN(C)C(Cl)/C=C\C(O)O | 9.2 |
| C[N+](C)=C/C=C\C(O)O.[Cl-] | 15.4 |

From C#N.CN(C)/C=C/C(=O)O

| product | reaction energy (kcal/mol) |
|---|---|
| CN(C)C1C=C(O)OC=N1 | 9.0 |
| CN(C)/C(C=N)=C/C(=O)O | -5.4 |

From C#N.CN(C)/C=C/c1ccc(F)cc1

| product | reaction energy (kcal/mol) |
|---|---|
| CN(C)[C@H]1C=C2C=CC(F)=C[C@H]2C=N1 | 7.2 |

From C#N.C=C(C)/C=C\N(C)C

| product | reaction energy (kcal/mol) |
|---|---|
| C=C(/C=C\N(C)C)CC=N | -8.7 |